[3,3] sigmatropic shift, calculated (electronic energies, gas phase; closed-shell steps only; from a machine-learned potential)

barrier, reaction energy in kcal/mol
C#CC(=C)ON(C)C=S | C#CC(=O)CS/C=N/C | 24.4 ± 0.7 | -40.8 ± 0.6
N[C@@H]1C=C(O)O[C@H](C=S)C1 | N[C@H]1CC=CS[C@@H]1C(=O)O | 25.3 ± 0.7 | -32.7 ± 0.7
C#CCN(C)N=O | C=C=CO/N=N/C | 46.5 ± 0.5 | 5.8 ± 0.5
C=CCC=C=NC(=C)F | C#CN(CC=C)C(=C)F | 49.9 ± 0.6 | 20.1 ± 0.6
C=CCN(C)N=O | C=CCO/N=N\C | 54.2 ± 0.5 | 7.1 ± 0.5
CN(Cc1ccc(C(F)(F)F)cc1)N=O | C=C1C=CC(C(F)(F)F)=CC1O/N=N/C | 65.1 ± 1.1 | 35.5 ± 1.1